Calculated reactions, lowest barriers found (gas phase, no zero-point energy; reactants and products apart; machine-learned potential, ±0.6 kcal/mol)

Cln1cccn1.NNC#CCl
→ Cln1cccn1.NN=C=CCl: barrier 34.4 kcal/mol; energy change -19.5 kcal/mol
→ Cl.NN=C=C(Cl)C1C=NN=C1: barrier 39.4 kcal/mol; energy change -34.5 kcal/mol

* * *

NC12CCP(CS1)S2
→ N=C1CCP(S)CS1: barrier 39.7 kcal/mol; energy change +11.1 kcal/mol
→ NC1=CCP(CS)S1: barrier 42.1 kcal/mol; energy change +15.2 kcal/mol
→ N=C1CCP(CS)S1: barrier 48.7 kcal/mol; energy change +12.2 kcal/mol
→ NC1(S)CC=PCS1: barrier 74.6 kcal/mol; energy change +34.9 kcal/mol
→ N[C@@H]1SP2CS[C@H]1C2: barrier 76.5 kcal/mol; energy change -2.1 kcal/mol
→ CCP1CSC(=N)S1: barrier 100.6 kcal/mol; energy change +8.5 kcal/mol

* * *

C=C=C1CSC1.CC1C(S)=C1Cl
→ CC(=C1CSC1)[C@@]1(Cl)C(=S)[C@@H]1C: barrier 24.9 kcal/mol; energy change -57.1 kcal/mol